Calculated relative energies of isomers, kcal/mol (gas phase, electronic energies; best shapes found; from a machine-learned potential)

isomer,energy
O=C1C=C(F)CC1,0.0
OC1=CC(F)=CC1,15.6 ± 0.5
OC1=CCC(F)=C1,16.2 ± 0.5
C/C=C(/F)C=C=O,24.6 ± 0.5
C=C(F)CC=C=O,27.7 ± 0.5
OC1=C=C(F)CC1,53.9 ± 0.5

isomer,energy
N#CC(=C=C=O)CC=S,0.0
O=C=C=C=C/N=C\C=S,24.2 ± 2.1
O=C=C=C=C=NC1CS1,36.9 ± 2.1
[O-]C#CC1=C=[N+]=CCS1,37.2 ± 2.1
C=[S+]/C=N\C#CC#C[O-],64.8 ± 2.2

isomer,energy
NB(O)CC(N)=O,0.0
N/C=C\OB(N)O,8.8 ± 0.5
NB(O)[C@H]1O[C@@H]1N,46.4 ± 0.5
NB1O[C@H]1[C@@H](N)O,61.2 ± 0.5
N=BOCC(N)O,70.2 ± 0.5

isomer,energy
C=CCCN[O-],0.0
[CH2-]/C=C/CNO,0.2 ± 0.4
[CH-]=CCCNO,11.4 ± 0.4
C=CCC[N-]O,12.1 ± 0.4
C=[C-]CCNO,12.1 ± 0.4
[CH-]1CCNOC1,16.5 ± 0.4
C[CH-]CCN=O,18.8 ± 2.0

isomer,energy
CC1=C/C(=C\S)CC1,0.0
CC1=CC(C=S)CC1,4.6 ± 0.6
CC1=CC[C@H]2[C@@H](S)[C@@H]12,12.2 ± 0.6
C=C(C)/C=C(\C)C=S,14.2 ± 0.6
C=C1CC[C@H]2[C@@H](S)[C@@H]12,14.9 ± 0.6

isomer,energy
COCCC(C)C=O,0.0
CCCCOCC=O,2.4 ± 0.3
COCC/C(C)=C/O,8.3 ± 0.3

isomer,energy
O=C1CC=CC(O)O1,0.0
O=CC/C=C\C(=O)O,0.9 ± 0.3
O=C/C=C\CC(=O)O,1.1 ± 0.3
C=CCC(=O)OC=O,5.7 ± 0.3
O=C1CC[C@H]2O[C@H]2O1,11.5 ± 0.3
OC1=CC=CC(O)O1,11.8 ± 0.3

isomer,energy
CC(=N)C(C)CF,0.0
C[C@H]1[C@@H](F)[C@]1(C)N,16.0 ± 0.5
C[C@H]1[C-](F)[C@]1(C)[NH3+],86.4 ± 0.5

isomer,energy
C=CC(=O)C1=C=CCCC1,0.0
C=CCC=C=CC1=CCO1,23.8 ± 0.4
C1=CCCCC=1C1=CCO1,27.6 ± 0.4

isomer,energy
OCC[C@H]1C=NC[C@H]1O,0.0
C=NC[C@H]1CCO[C@H]1O,4.9 ± 0.6
C=NC/C(=C/O)CCO,19.7 ± 0.6
CN1CC1(C=O)CCO,24.6 ± 0.6